Retro-[2+2] cycloaddition, calculated barrier and reaction energy (gas phase, electronic energies; products apart; closed-shell steps only)

barrier, reaction energy in kcal/mol
- CN1CC12C(=C=O)SN2C → C/N=C1/CN1C.O=C=C=S: 42 ± 1, 30 ± 2
- C=C1OCN1CCCN → C=C=NCCCN.C=O: 47 ± 1, 14 ± 1
- FC(=S)N1COC1 → C=NC(F)=S.C=O: 48 ± 1, 13 ± 1
- C=C=C(NC)N1CNC1N → C=C=C(/N=C/N)NC.C=N: 51 ± 1, 3 ± 1
- CC#C[C@@H]1N[C@H](C)[C@H]1Br → CC#C/C=C/Br.CC=N: 53 ± 2, 12 ± 1
- C[C@@H]1CO[C@@]1(F)NS → C=CC.O=C(F)NS: 56 ± 1, -5 ± 1
- C=C[C@@]12CO[C@]1(OC)C2 → C=CC1=C(OC)C1.C=O: 61 ± 1, 29 ± 1
- C[C@@H](O)[C@]1(O)CO[C@@H]1S → C=O.CC(O)/C(O)=C\S: 61 ± 2, 8 ± 1
- CC1(CC=N)CCO1 → C=C.CC(=O)CC=N: 66 ± 1, 5 ± 1
- C=C1CC(SC(C)=S)O1 → C=C=C.CC(=S)SC=O: 74 ± 1, 23 ± 1